Lowest calculated barriers found (electronic energies, gas phase; products apart; from a machine-learned potential)

CCC(O)(P)C=S

| product | reaction energy (kcal/mol) | barrier (kcal/mol) | kind |
|---|---|---|---|
| CCC(=P)C=S.O | 9.0 ± 0.5 | 47.4 ± 0.5 | loss of water |
| CCC(P)=C=S.O | 12.8 ± 0.5 | 75.1 ± 0.5 | loss of water |
| CC.O=C(P)C=S | 16.9 ± 0.5 | 96.4 ± 0.5 | loss of ethane |

---

C=NC(C)C(=O)CCO

| product | reaction energy (kcal/mol) | barrier (kcal/mol) | kind |
|---|---|---|---|
| C=NC(C)C(=C)O.C=O | 30.2 ± 0.6 | 41.1 ± 0.6 | loss of formaldehyde |
| CC1=NCOC1CCO | -6.9 ± 0.6 | 54.6 ± 0.7 |  |
| C=N[C@@H](C)[C@@]1(O)CCO1 | 12.7 ± 0.6 | 55.6 ± 0.6 |  |
| C/C=N/C.O=C=CCO | 27.4 ± 0.6 | 70.2 ± 0.6 |  |
| C[C@@H]1C(=O)[C@H](CO)N1C | 9.9 ± 0.6 | 70.2 ± 2.1 |  |
| C=N/C(C)=C(/O)CCO | 5.1 ± 0.6 | 70.8 ± 0.6 | [1,3] hydrogen shift |
| C=NC(C)/C(O)=C/CO | 11.1 ± 0.6 | 73.6 ± 0.6 | [1,3] hydrogen shift |
| CC1=C(CCO)OCN1 | 3.9 ± 0.6 | 75.6 ± 0.6 |  |